Loss of propene, calculated (gas phase, electronic energies; products apart; closed-shell steps only; ±0.6 kcal/mol)

(barrier, reaction energy; kcal/mol)
- CCCN(C#CN)C(S)CS → C=CC.NC=C=NC(S)CS: 50, +11
- C=C(OCCC)C(C)OC → C=CC.COC(C)C(C)=O: 51, +5
- C=CC[C@@]1(Cl)S[C@@H]1C → C=CC.CC1=C(Cl)S1: 71, +56
- C=C(C)C(C)(O)N[SiH2]C → C=CC.C[SiH2]NC(C)=O: 71, -5
- CCCN(C)[SiH2]C → C=CC.CN[SiH2]C: 75, +18
- C=COC(C)(C)C(BC)C=N → C=CC.CC1(C)OBC1C=N: 77, -19